Loss of hydrogen chloride, calculated (gas phase, no zero-point energy; products apart; closed-shell steps only; ±0.6 kcal/mol)

reaction energy in kcal/mol
CN1CC=CC1(O)Cl → CN1CC=CC1=O.Cl: -9
NC1=NNC(Cl)CO1 → Cl.NC1=NN=CCO1: 16
N[C@]1(Cl)C(=O)[C@@H](Cl)[C@H]1O → Cl.N=C1C(=O)[C@@H](Cl)[C@H]1O: 20
CN1C=CC(CCl)O1 → C=C1C=CN(C)O1.Cl: 9
C[C@H]1OC[C@H]1Cl → CC1C=CO1.Cl: 21
CS/C=N/[SiH2]Cl → CSC1=N[SiH2]1.Cl: 68